Calculated relative energies of isomers, kcal/mol (electronic energies, gas phase; best shapes found)

CC(C)/C=[O+]/c1ccccc1 < C[C+](C)COc1ccccc1 < CC1(C)C[O+]=C2C=CC1C=C2
0.0, 19.0 ± 0.5, 49.2 ± 0.5

N=C1NOC(F)/C1=N\O < N#C/C(=N/O)C(F)ON < N#C/C(=[NH+]/[O-])C(F)ON
0.0, 4.8 ± 0.6, 12.9 ± 0.6

CC(=O)/C=C(\[O-])Cc1ccc(F)cc1 < CC(=O)[C@H]1C(=O)CC2=C[CH-]C(F)=C[C@@H]21 < CC(=O)[C@H]1C(=O)CC2=C[C@@H]1C(F)=C[CH-]2
0.0, 39.3 ± 1.1, 76.6 ± 1.0

C=CC(=O)/C(N)=C(/C)N < C=CC(=O)C(=N)C(C)N < C[C@H]1N=C([C@H](C)N)C1=O
0.0, 5.5 ± 0.6, 13.0 ± 0.6

CSC(/C=N/O)C(C)=S < C=C(S)C(/C=N\O)SC < C=C(S)C(/C=N/O)SC < CS[C@H]1/C(=N/O)[C@@]1(C)S < CS[C@H]1[C@H](N=O)[C@@]1(C)S
0.0, 4.0 ± 0.6, 4.8 ± 0.6, 23.6 ± 0.6, 23.7 ± 0.6

CO[SiH2]CC(C)=S < COC1(C)C[SiH2]S1 < C/[O+]=C(/C)C[SiH2][S-]
0.0, 12.5 ± 0.5, 25.1 ± 0.5

CCN(C)CC=N < CCN1CC(N)C1 < CCN1[CH-]C([NH3+])C1
0.0, 4.3 ± 0.5, 82.1 ± 0.5

CN1CCC(CCl)C1 < C=C(CCl)CCNC < CN1CCC1(C)CCl
0.0, 14.7 ± 0.6, 15.8 ± 0.6

O=C1C[C@H]2C=CC[C@@H]12 < C=C[C@]12C[C@H]1C=CO2 < C1=CC2CC=C(C1)O2 < C1=C[C@]23C[C@H]2C[C@H]1O3 < C1=C[C@H]2O[C@]3(C1)C[C@H]23
0.0, 25.6 ± 0.3, 32.0 ± 0.3, 47.1 ± 0.3, 53.6 ± 0.3

C/C(NS)=C(\N)C[SiH](F)S < CC1(F)[NH+](S)[SiH]([S-])C1(C)N < C[C@@](N)([SiH]=S)[C@@](C)(F)NS < C[C@](F)(NS)[C@@]1(N)C[Si@@H]1S
0.0, 37.3 ± 0.7, 49.7 ± 0.7, 58.9 ± 0.7